Computed activation energies (gas phase, no zero-point energy; closed-shell steps only; from a machine-learned potential, ±2 kJ/mol)

From CC1=NCCCC1F
- CC1=NCCC=C1.F: barrier 254 kJ/mol  (loss of hydrogen fluoride)
- C=C1NCCCC1F: barrier 277 kJ/mol  ([1,3] hydrogen shift)
- C=C.C=N/C(C)=C/F: barrier 289 kJ/mol  (retro-[4+2] cycloaddition)
- CC1=CCCC=N1.F: barrier 293 kJ/mol  (loss of hydrogen fluoride)
- C=C[C@@H](F)[C@H](C)N=C: barrier 390 kJ/mol
- C=N/C(C)=C(/F)CC: barrier 454 kJ/mol

From CCOC(S)(CN)CN
- CCO.NCC(=S)CN: barrier 176 kJ/mol  (loss of ethanol)
- CCO.N/C=C(\S)CN: barrier 269 kJ/mol  (loss of ethanol)
- C=C.NCC(O)(S)CN: barrier 291 kJ/mol  (loss of ethylene)
- CCOC(=S)CN.CN: barrier 291 kJ/mol  (loss of methylamine)

From C=C1CCC(CN)O1
- CC(=O)CC/C=C/N: barrier 236 kJ/mol
- CC(=O)CC/C=C\N: barrier 249 kJ/mol
- C[C@@]12CC[C@@H](CN1)O2: barrier 282 kJ/mol
- CC1=[O+][C-](CN)CC1: barrier 358 kJ/mol  ([1,4] hydrogen shift)
- C#CCCC(O)CN: barrier 363 kJ/mol
- C[C@@]12CC[C@@H](O1)[C@H]2N: barrier 409 kJ/mol
- C1C[C@@H]2CNC[C@@H]1O2: barrier 531 kJ/mol

From C=C1SCCSC1=C
- C1CSC2=C(CC2)S1: barrier 157 kJ/mol  (ring closure (ring of 4))
- C=CSC(=C)C(C)=S: barrier 215 kJ/mol
- C=CSC(=C)C(=C)S: barrier 314 kJ/mol

From C#CCCCOC(C)=O
- C#CCC=C.CC(=O)O: barrier 227 kJ/mol  (loss of acetic acid)
- C=C=C.C=COC(C)=O: barrier 252 kJ/mol
- CC1(O)C=C=CCCO1: barrier 256 kJ/mol
- C#CCCCOC(=C)O: barrier 313 kJ/mol  ([1,3] hydrogen shift)
- C#CCCCO.C=C=O: barrier 322 kJ/mol  (loss of ketene)
- CC(=O)C1=COCCC1: barrier 344 kJ/mol
- C=C1CC1COC(C)=O: barrier 436 kJ/mol